Easiest reactions found, calculated (electronic energies, gas phase; products apart; ±0.6 kcal/mol)

{"reactant": "C=CSC#CC(C)(N)O", "reactions_kcal_mol": [{"product": "C=CSC#CC(C)=O.N", "reaction_energy": 5.2, "barrier": 40.4, "type": "loss of ammonia"}, {"product": "C#CSC=C.CC(N)=O", "reaction_energy": -1.5, "barrier": 49.7}, {"product": "C=CSC#CC(C)=N.O", "reaction_energy": 7.8, "barrier": 51.7, "type": "loss of water"}, {"product": "C#CSC=C.CC(=N)O", "reaction_energy": 9.1, "barrier": 62.1}, {"product": "C.C=CSC#CC(N)=O", "reaction_energy": -4.7, "barrier": 79.7, "type": "loss of methane"}]}